Computed reactions, easiest found (gas phase, no zero-point energy; products apart)

C=CCC=[N+]=[N-]
1. C1N=N[C@@H]2C[C@H]12; barrier 24.3 ± 0.4 kcal/mol   ΔE -7.6 ± 0.4 kcal/mol
2. C1=NN2CC2C1; barrier 25.1 ± 0.4 kcal/mol   ΔE -3.8 ± 0.4 kcal/mol
3. C=CCC1N=N1; barrier 43.8 ± 2.1 kcal/mol   ΔE 6.9 ± 0.4 kcal/mol  (ring closure (ring of 3))
4. C=C1CC=NN1; barrier 52.5 ± 0.4 kcal/mol   ΔE -20.9 ± 0.4 kcal/mol

[N-]=[N+]=COc1ccccc1
1. N#N.[CH]Oc1ccccc1; barrier 10.4 ± 0.7 kcal/mol   ΔE -2.1 ± 0.7 kcal/mol  (dissociation)
2. C1=NNc2ccccc2O1; barrier 46.8 ± 0.7 kcal/mol   ΔE -31.7 ± 0.7 kcal/mol
3. O=C/N=N\c1ccccc1; barrier 56.0 ± 2.1 kcal/mol   ΔE -12.1 ± 0.7 kcal/mol  ([1,4] shift of a group)

[N-]=[N+]=CO
1. N#N.[CH]O; barrier 10.9 ± 0.3 kcal/mol   ΔE -2.3 ± 0.3 kcal/mol  (dissociation)